Easiest reactions found, calculated (gas phase, electronic energies; reactants and products apart; closed-shell steps only)

CC(N)C1=CC=[PH]=N1

| product | reaction energy (kcal/mol) | barrier (kcal/mol) | kind |
|---|---|---|---|
| CC(N)c1ccp[nH]1 | -21.0 ± 0.6 | 28.7 ± 0.6 | [1,2] hydrogen shift |
| C=Cc1cc[pH]n1.N | 15.5 ± 0.6 | 67.5 ± 0.6 | loss of ammonia |
| C/C(N)=C1/C=CPN1 | 5.1 ± 0.6 | 75.5 ± 0.6 | [1,6] hydrogen shift |

CC=C=C1CC[SiH2]1

| product | reaction energy (kcal/mol) | barrier (kcal/mol) | kind |
|---|---|---|---|
| C=CC#CCC[SiH3] | 6.3 ± 0.5 | 54.8 ± 0.5 |  |

CCOC(=N)F.Cl/C=C\Cl

| product | reaction energy (kcal/mol) | barrier (kcal/mol) | kind |
|---|---|---|---|
| CCO[C@@H](Cl)[C@@H](Cl)C(=N)F | -14.9 ± 0.7 | 66.1 ± 0.7 |  |

BrCCc1ccccc1.c1ccoc1

| product | reaction energy (kcal/mol) | barrier (kcal/mol) | kind |
|---|---|---|---|
| BrCCC1=C[C@@H]2C=C[C@H]1[C@H]1C=CO[C@@H]21 | 14.4 ± 1.0 | 41.7 ± 1.0 | [4+2] cycloaddition |
| BrCC[C@]12C=C[C@H](C=C1)[C@@H]1C=CO[C@@H]12 | 16.3 ± 1.0 | 44.2 ± 1.0 | [4+2] cycloaddition |
| BrCCc1ccc(C2C=CCO2)cc1 | -4.2 ± 1.0 | 57.4 ± 1.0 | addition |
| BrCCC1=CCC=CC1c1ccco1 | 7.7 ± 1.0 | 60.5 ± 1.1 | addition |

FB(F)F.N#CCBr

| product | reaction energy (kcal/mol) | barrier (kcal/mol) | kind |
|---|---|---|---|
| FB(F)/N=C(\F)CBr | 11.0 ± 0.6 | 34.3 ± 0.6 |  |
| FB(F)Br.N#CCF | 27.5 ± 0.6 | 68.7 ± 0.6 |  |